Computed reactions and their energies (electronic energies, gas phase; products apart; machine-learned potential, ±0.4 kcal/mol)

O=C1OC1(O)Br
1. O=C(O)C(=O)Br; ΔE = -36.1 kcal/mol
2. O=C(O)Br.[C-]#[O+]; ΔE = -34.2 kcal/mol